Calculated reactions, lowest barriers found (electronic energies, gas phase; reactants and products apart)

reaction, reaction energy, barrier (kcal/mol)
CC(=O)CN.O=CO>>CC(O)(CN)OC=O  -9.0 ± 0.6  10.2 ± 0.6
CC(=O)CN.O=CO>>C=C(CN)OC(O)O  +13.6 ± 0.6  40.5 ± 0.6
CC(=O)CN.O=CO>>CC(=O)CNC=O.O  -6.9 ± 0.6  41.6 ± 0.6
CC(=O)CN.O=CO>>C/C(=C\N)OC(O)O  +11.8 ± 0.6  41.6 ± 0.6
CC(=O)CN.O=CO>>C.NCC(=O)OC=O  +2.3 ± 0.6  65.7 ± 0.6
C=CC(C)=O.O=CO>>C=CC(C)(O)OC=O  -7.0 ± 0.3  10.1 ± 0.3
C=CC(C)=O.O=CO>>C/C(O)=C/COC=O  -5.1 ± 0.3  25.9 ± 0.3
C=CC(C)=O.O=CO>>CC1=CCOC(O)O1  -1.2 ± 0.3  30.4 ± 0.4
C=CC(C)=O.O=CO>>CC(=O)CCOC=O  -14.8 ± 0.3  30.8 ± 0.3
C=CC(C)=O.O=CO>>CC(=O)C(C)OC=O  -15.5 ± 0.3  37.5 ± 0.3
C=CC(C)=O.O=CO>>C=CC(=C)OC(O)O  +10.4 ± 0.3  38.5 ± 0.3
C=CC(C)=O.O=CO>>C/C=C(/C)OC(=O)O  -19.0 ± 0.3  46.4 ± 0.4
CC(C)CC=O.O=CO>>CC(C)CC(O)OC=O  -13.1 ± 0.4  8.3 ± 0.4
CC(C)CC=O.O=CO>>CC(C)CC(=O)OCO  -15.7 ± 0.4  53.1 ± 0.4
CC(C)CC=O.O=CO>>CC1(C)C[C@H](O)O[C@H]1O  -9.3 ± 0.4  77.1 ± 0.5
CC(=O)C(F)F.O=CO>>CC(O)(OC=O)C(F)F  -11.5 ± 0.6  9.3 ± 0.6
CC(=O)C(F)F.O=CO>>C=C(OC(O)O)C(F)F  +10.0 ± 0.6  38.7 ± 0.7